Calculated relative energies of isomers, kcal/mol (electronic energies, gas phase; best shapes found; ±0.5 kcal/mol)

C=C=C(Br)OC(C)=O  0.0
CC(=O)OC#CCBr  6.1
C=C(O)OC#CCBr  31.7

CC1=CC=C2C=CC=CC12  0.0
CC#CCc1ccccc1  1.9
CC1=CC1c1ccccc1  18.6
CC#C/C=C1/C=CC=CC1  26.2
CC1=C2C[C@]23C=C[C@H]1C=C3  57.1
CC1=C=CC2=CC=CC1C2  69.8

CC#CCF  0.0
C=C=C(C)F  0.4
CC1=C(F)C1  22.4

C=C/C(=C/C)N=C(C)C  0.0
C=CC(=C)/C=N/C(C)C  5.1
C=CC(C)/C=N/C(=C)C  7.9
C#CC(C)/C=N/C(C)C  21.6
C=C1[C@@H](C)[C@H]1N=C(C)C  25.1
C=C(C)N[C@H]1C(=C)[C@H]1C  28.2